Calculated barriers (electronic energies, gas phase; closed-shell steps only)

reaction, barrier (kJ/mol)
C[C@]1(O)C[C@]1(N)O >> CC(C)(O)C(N)=O  164 ± 2
C[C@]1(O)C[C@]1(N)O >> CC(=O)C(C)(N)O  244 ± 9
C[C@]1(O)C[C@]1(N)O >> CC1(O)CC1=N.O  266 ± 2
C[C@]1(O)C[C@]1(N)O >> CC1(O)C=C1N.O  314 ± 2
C[C@]1(O)C[C@]1(N)O >> CC1=CC1(N)O.O  336 ± 2
BrC1=[O+][CH-]C[SiH2]1 >> C=COC(=[SiH2])Br  63 ± 2
BrC1=[O+][CH-]C[SiH2]1 >> BrC1OC=C[SiH2]1  72 ± 2
BrC1=[O+][CH-]C[SiH2]1 >> BrC1=[SiH]CCO1  103 ± 2
CC1=NCC(C)CO1 >> C=CC.C=NC(C)=O  224 ± 2
CC1=NCC(C)CO1 >> C=C1NCC(C)CO1  282 ± 2
CC1=NCC(C)CO1 >> C=C(C)CNC(C)=O  321 ± 2
CC1=NCC(C)CO1 >> C=C(C)C/N=C(/C)O  341 ± 2
CC1=NCC(C)CO1 >> C=CCOC(C)N=C  344 ± 2
CC1=NCC(C)CO1 >> C/C=N/CC(C)C=O  344 ± 2
C#CC#CC(C)N >> CC1[C-]=C=C=C[NH2+]1  301 ± 2
C#CC#CC(C)N >> C#CC#C.CC=N  302 ± 2
C#CC#CC(C)N >> C=C=C=C1NC1C  360 ± 3
C#CC#CC(C)N >> C=C=C=C1CC1N  362 ± 2
C#CC#CC(C)N >> C#C/C=C1/NC1C  390 ± 2
C=C/C(=N\CO)C(C)[SiH2]C >> C/C=C(\N=C\O)C(C)[SiH2]C  122 ± 3
C=C/C(=N\CO)C(C)[SiH2]C >> C=N/C(=C\CO)C(C)[SiH2]C  183 ± 3
C=C/C(=N\CO)C(C)[SiH2]C >> C=C=C(N=C)C(C)[SiH2]C.O  272 ± 3
CNO/C=N/O >> C=N.O=CNO  124 ± 2
CNO/C=N/O >> CNOC#N.O  260 ± 2
CNO/C=N/O >> C=N.O/C=N/O  273 ± 2
CNO/C=N/O >> CN=O.[CH]NO  322 ± 2
S=CN1OP1 >> C1=NS1.O=P  47 ± 2
S=CN1OP1 >> [O-]/[PH+]=N\C=S  67 ± 8
S=CN1OP1 >> C1=NOPS1  106 ± 1
NC(O)/C(=C\Cl)NO >> N.O=C/C(=C\Cl)NO  161 ± 2
NC(O)/C(=C\Cl)NO >> NC(O)/C(CCl)=N\O  227 ± 2
NC(O)/C(=C\Cl)NO >> N=C/C(=C\Cl)NO.O  235 ± 2
NC(O)/C(=C\Cl)NO >> NC=O.ON/C=C/Cl  277 ± 2
NC(O)/C(=C\Cl)NO >> N=CO.ON/C=C/Cl  333 ± 2